Easiest reactions found, calculated (gas phase, no zero-point energy; reactants and products apart; closed-shell steps only; machine-learned potential)

Reactant: CC(C)(CN)COC=O
Product: CC(C)(C)CN.O=C=O
Barrier: 80.3 ± 0.6 kcal/mol
Reaction energy: -18.8 ± 0.6 kcal/mol

Reactant: CC(C)(CN)COC=O
Product: C.C=C(CN)COC=O
Barrier: 116.3 ± 0.6 kcal/mol
Reaction energy: +23.3 ± 0.6 kcal/mol

* * *

Reactant: CN/C(C)=C(\S)OC
Product: C/[NH+]=C(\C)C([S-])OC
Barrier: 35.7 ± 0.6 kcal/mol
Reaction energy: +8.3 ± 0.6 kcal/mol

Reactant: CN/C(C)=C(\S)OC
Product: CN/C(C)=C(\[S-])[OH+]C
Barrier: 39.7 ± 0.6 kcal/mol
Reaction energy: +35.5 ± 0.6 kcal/mol

Reactant: CN/C(C)=C(\S)OC
Product: CNC(C)=C=S.CO
Barrier: 41.7 ± 0.6 kcal/mol
Reaction energy: +23.0 ± 0.6 kcal/mol

Reactant: CN/C(C)=C(\S)OC
Product: C.COC(=S)C(C)=N
Barrier: 64.1 ± 0.7 kcal/mol
Reaction energy: -7.2 ± 0.6 kcal/mol

* * *

Reactant: CCC(C)C(=S)COC
Product: C=C(S)C(C)CC.C=O
Barrier: 45.2 ± 0.6 kcal/mol
Reaction energy: +10.9 ± 0.6 kcal/mol

Reactant: CCC(C)C(=S)COC
Product: CCC(C)/C(S)=C\OC
Barrier: 54.1 ± 0.6 kcal/mol
Reaction energy: -1.0 ± 0.6 kcal/mol

Reactant: CCC(C)C(=S)COC
Product: CC/C(C)=C(\S)COC
Barrier: 59.8 ± 0.6 kcal/mol
Reaction energy: +1.1 ± 0.6 kcal/mol

Reactant: CCC(C)C(=S)COC
Product: C.CCC(C)C(=S)C=O
Barrier: 89.9 ± 2.1 kcal/mol
Reaction energy: -2.1 ± 0.6 kcal/mol

* * *

Reactant: C=C/C=C/O.NCBC#CO
Product: OC1=C([BH-]2C[NH2+]2)C(O)C=CC1
Barrier: 10.4 ± 0.8 kcal/mol
Reaction energy: -66.1 ± 0.8 kcal/mol

Reactant: C=C/C=C/O.NCBC#CO
Product: CC(/C=C/O)C(BCN)=C=O
Barrier: 11.4 ± 0.8 kcal/mol
Reaction energy: -53.3 ± 0.8 kcal/mol

Reactant: C=C/C=C/O.NCBC#CO
Product: [NH3+]C[BH-]=C=C(O)C/C=C/C=O
Barrier: 16.5 ± 0.8 kcal/mol
Reaction energy: -15.9 ± 0.8 kcal/mol

Reactant: C=C/C=C/O.NCBC#CO
Product: NCBC(=C=O)CC/C=C/O
Barrier: 18.6 ± 0.8 kcal/mol
Reaction energy: -53.6 ± 0.8 kcal/mol

Reactant: C=C/C=C/O.NCBC#CO
Product: NCBC1=C(O)C(O)C=CC1
Barrier: 20.1 ± 0.8 kcal/mol
Reaction energy: -59.7 ± 0.8 kcal/mol

Reactant: C=C/C=C/O.NCBC#CO
Product: NCBC#COCC/C=C/O
Barrier: 46.7 ± 0.8 kcal/mol
Reaction energy: -13.4 ± 0.8 kcal/mol

Reactant: C=C/C=C/O.NCBC#CO
Product: C/C=C/C(O)B(C#CO)CN
Barrier: 49.8 ± 0.8 kcal/mol
Reaction energy: -27.2 ± 0.8 kcal/mol

* * *

Reactant: CC1=C(N)CC=NC1
Product: CC1=C([NH3+])C=C[N-]C1
Barrier: 71.6 ± 0.6 kcal/mol
Reaction energy: +56.2 ± 0.6 kcal/mol

Reactant: CC1=C(N)CC=NC1
Product: CC1CN=CCC1=N
Barrier: 76.6 ± 0.6 kcal/mol
Reaction energy: -0.5 ± 0.6 kcal/mol

Reactant: CC1=C(N)CC=NC1
Product: C=C1CN[C@H]2C[C@@]12N
Barrier: 80.0 ± 0.6 kcal/mol
Reaction energy: +23.0 ± 0.6 kcal/mol

Reactant: CC1=C(N)CC=NC1
Product: CC12CN1CCC2=N
Barrier: 92.5 ± 0.6 kcal/mol
Reaction energy: +15.1 ± 0.6 kcal/mol

* * *

Reactant: C=C1CC(CC)=C1N
Product: C=C=C(N)C(=C)CC
Barrier: 41.6 ± 0.6 kcal/mol
Reaction energy: +8.9 ± 0.6 kcal/mol

Reactant: C=C1CC(CC)=C1N
Product: CC[C@]12C[C@]1(C)C2=N
Barrier: 77.8 ± 0.6 kcal/mol
Reaction energy: +19.2 ± 0.6 kcal/mol

Reactant: C=C1CC(CC)=C1N
Product: CC1=C(N)C2(CC2)C1
Barrier: 81.7 ± 0.6 kcal/mol
Reaction energy: +9.5 ± 0.6 kcal/mol

Reactant: C=C1CC(CC)=C1N
Product: CCC1=C(N)C(C)=C1
Barrier: 85.3 ± 0.6 kcal/mol
Reaction energy: +33.7 ± 0.6 kcal/mol

Reactant: C=C1CC(CC)=C1N
Product: C=C1CC2(CC2)C1N
Barrier: 94.9 ± 2.1 kcal/mol
Reaction energy: +14.0 ± 0.6 kcal/mol

Reactant: C=C1CC(CC)=C1N
Product: C#C/C(N)=C(\C)CC
Barrier: 107.9 ± 0.6 kcal/mol
Reaction energy: +8.1 ± 0.6 kcal/mol